Calculated reactions (gas phase, electronic energies; relative to separate molecules; closed-shell steps only; machine-learned potential)

BrC1=NCCC1
1. BrC1=CCC=N1.[H][H]; activation energy 67.6 ± 0.4 kcal/mol  (loss of hydrogen)
2. BrC1=[NH+][CH-]CC1; activation energy 77.3 ± 0.5 kcal/mol  ([1,2] hydrogen shift)
3. N#CCCCBr; activation energy 82.0 ± 0.4 kcal/mol
4. BrC1C=NCC1; activation energy 84.8 ± 2.0 kcal/mol
5. C=C(Br)/N=C\C; activation energy 92.1 ± 0.5 kcal/mol
6. C=N/C(Br)=C\C; activation energy 95.1 ± 0.4 kcal/mol
7. C=CC(Br)N=C; activation energy 95.9 ± 0.4 kcal/mol
8. BrCC1=NCC1; activation energy 99.2 ± 0.4 kcal/mol
N/C=N/C(N[SiH3])NCO
1. C=O.N/C=N/C(N)N[SiH3]; activation energy 47.9 ± 0.6 kcal/mol  (loss of formaldehyde)
2. N/C=N/C=N\[SiH3].NCO; activation energy 54.8 ± 0.6 kcal/mol
3. N=CNC(N[SiH3])NCO; activation energy 55.0 ± 0.6 kcal/mol  ([1,3] hydrogen shift)
4. N/C=N/C=N/CO.N[SiH3]; activation energy 58.5 ± 0.6 kcal/mol
5. C=NC(/N=C/N)N[SiH3].O; activation energy 58.9 ± 0.6 kcal/mol  (loss of water)
CC(N)C1=NN1.F/C=C1\NO1
1. C[C@@H](N)[C@]1(O/C([NH-])=C/F)N=[NH+]1; activation energy 16.8 ± 0.8 kcal/mol
2. C[C@@H](N)C1=NN1[C@@]1(CF)NO1; activation energy 25.9 ± 0.8 kcal/mol  (addition)
3. CC(N/C(=C/F)NO)C1=NN1; activation energy 36.4 ± 0.8 kcal/mol
C=C=N[C@@H]1[C@H](N)C[C@H]1F
1. C=C/N=C/C(F)CC=N; activation energy 42.8 ± 0.6 kcal/mol
2. C=C=N[C@H](C=N)[C@@H](C)F; activation energy 91.7 ± 0.6 kcal/mol
C[CH+]c1ccc(C)cc1
1. C[C+]1C=C[C@@H](C)C2=C[C@H]21; activation energy 69.8 ± 0.4 kcal/mol
CC[C@@H]([C@H](C)CP)[C@@H](Cl)CBr
1. CC/C(=C/CBr)C(C)CP.Cl; activation energy 50.4 ± 0.8 kcal/mol  (loss of hydrogen chloride)
2. CC[C@H](/C=C\Br)[C@H](C)CP.Cl; activation energy 58.8 ± 0.8 kcal/mol  (loss of hydrogen chloride)
C=CC(C)C(=S)S
1. C/C=C\C.S=C=S; activation energy 34.5 ± 0.5 kcal/mol
2. C/C=C/C.S=C=S; activation energy 35.9 ± 0.5 kcal/mol
3. C=CCC.S=C=S; activation energy 75.8 ± 0.5 kcal/mol
S[C@@H]1CC[C@H]2CN21
1. [S-]C1CCC2C[NH+]12; activation energy 30.5 ± 0.5 kcal/mol  ([1,3] hydrogen shift)
2. CC1=NC(S)CC1; activation energy 57.2 ± 2.1 kcal/mol
3. C1=CN2CC2C1.S; activation energy 68.6 ± 0.5 kcal/mol  (loss of hydrogen sulfide)
4. CCC1CN1C=S; activation energy 76.7 ± 0.5 kcal/mol
5. S/C=N/CC1CC1; activation energy 78.4 ± 2.1 kcal/mol
COC(=C=NSC)CF
1. C=S.COC(C#N)CF; activation energy 24.6 ± 0.7 kcal/mol
2. C=O.CSNC#CCF; activation energy 60.4 ± 0.6 kcal/mol  (loss of formaldehyde)
3. CS/N=C(\C)C(=O)CF; activation energy 63.3 ± 2.1 kcal/mol  ([1,3] shift of a group)
4. CO.CSN=C=C=CF; activation energy 82.5 ± 0.7 kcal/mol  (loss of methanol)
NC1C/C1=C/Cl.OPC1CC1
1. N[C@@H]1C[C@@H]1[C@H](Cl)P(O)C1CC1; activation energy 29.6 ± 0.8 kcal/mol  (addition)
C=C1NCCOC(=S)S1
1. C=C=NCCOC(=S)S; activation energy 45.4 ± 0.7 kcal/mol
2. C=CNC(=C)SC(=O)S; activation energy 49.8 ± 0.6 kcal/mol
3. CC1=NCCOC(=S)S1; activation energy 57.2 ± 0.7 kcal/mol  ([1,3] hydrogen shift)
4. O=C=S.S=C1CCCN1; activation energy 66.0 ± 0.7 kcal/mol
5. C=CNC(=C)SC(O)=S; activation energy 66.3 ± 0.6 kcal/mol
6. C1CO[C@@]23SC[C@]2(N1)S3; activation energy 76.4 ± 2.1 kcal/mol
7. C=NC(=C)SC(=S)OC; activation energy 104.8 ± 0.7 kcal/mol
O/C=C(/COCO)[C@@H]1N[C@H]1O
1. NC(O)/C=C(\C=O)COCO; activation energy 21.1 ± 0.8 kcal/mol
2. NC(C=O)/C(=C\O)COCO; activation energy 50.9 ± 0.8 kcal/mol
3. O=CNC/C(=C\O)COCO; activation energy 60.3 ± 2.1 kcal/mol
4. N=C(O)/C=C(\CO)COCO; activation energy 62.0 ± 2.1 kcal/mol
5. OC[C@@]1([C@@H]2N[C@H]2O)COCO1; activation energy 67.1 ± 0.8 kcal/mol